Calculated reactions and barriers (electronic energies, gas phase; products apart; closed-shell steps only; machine-learned potential)

C=CC(N(C)[BH:2]C)=[CH2:1] → C=C[C-](/[N+](C)=[B:2]/C)[CH3:1] ([1,4] hydrogen shift): broken B2-H3; formed C1-H3; energy change 244 ± 9 kJ/mol, Ea = 264 ± 2 kJ/mol

C=CC(N(C)B[CH3:2])=[CH2:1] → C=C/C(=[N+](\C)[BH-]=[CH2:2])[CH3:1] ([1,5] hydrogen shift): broken C2-H3; formed C1-H3; energy change 135 ± 2 kJ/mol, Ea = 273 ± 9 kJ/mol

C[BH:4]N(C(C=[CH2:1])=[CH2:2])[CH3:3] → C[BH-:4]1[N+](=[CH2:3])C([CH3:2])=C[CH2:1]1 (rearrangement): broken C3-H5; formed C1-B4, C2-H5; energy change 13 ± 2 kJ/mol, Ea = 320 ± 9 kJ/mol

CN(C(C=[CH2:1])=[CH2:2])[BH:3]C → CN1C([CH3:2])=C[CH2:1][B:3]1C (rearrangement): broken B3-H4; formed C1-B3, C2-H4; energy change -118 ± 2 kJ/mol, Ea = 366 ± 3 kJ/mol

C=C(N(BC)[CH3:3])[CH:2]=[CH2:1] → C=C1N(BC)[CH2:3][CH:2]1[CH3:1] (rearrangement): broken C3-H4; formed C1-H4, C2-C3; energy change -2 ± 2 kJ/mol, Ea = 418 ± 2 kJ/mol

S/C([S:3][CH2:2]C=[CH2:1])=[CH:4]\Br → SC(=[S:3])[CH:4](Br)[CH2:1]C=[CH2:2] ([3,3] sigmatropic shift): broken C2-S3; formed C1-C4; energy change -33 ± 2 kJ/mol, Ea = 88 ± 2 kJ/mol

Br/C=C(/SC[CH:2]=[CH2:1])[SH:3] → Br/C=C1/SC[CH:2]([CH3:1])[S:3]1 (rearrangement): broken S3-H4; formed C1-H4, C2-S3; energy change -95 ± 2 kJ/mol, Ea = 214 ± 9 kJ/mol

S/C([S:4][CH2:3][CH:2]=[CH2:1])=[CH:5]\Br → SC(=[S:4])[CH:5](Br)[CH:2]1[CH2:1][CH2:3]1 (rearrangement): broken C3-S4; formed C1-C3, C2-C5; energy change -8 ± 2 kJ/mol, Ea = 217 ± 2 kJ/mol

C=[CH:1][CH2:2][S:3]/C(S)=[CH:4]/Br → C=[C:1]=[CH2:2].SC(=[S:3])[CH2:4]Br (fragmentation): broken C1-H5, C2-S3; formed C4-H5; energy change 121 ± 2 kJ/mol, Ea = 235 ± 2 kJ/mol

Br/C=C(/SC[CH:2]=[CH2:1])[SH:3] → BrC=C1SC[CH2:2][CH2:1][S:3]1 (rearrangement): broken S3-H4; formed C1-S3, C2-H4; energy change -77 ± 2 kJ/mol, Ea = 241 ± 9 kJ/mol

C[C:1]1=C(N[PH2:2])C1 → C[CH:1]1C/C1=[NH+]/[PH-:2] ([1,4] hydrogen shift): broken P2-H3; formed C1-H3; energy change 30 ± 2 kJ/mol, Ea = 171 ± 2 kJ/mol

CC1=[C:1]([NH:2][PH2:3])[CH2:4]1 → CC([C:1](=[NH:2])[PH2:3])=[CH2:4] (rearrangement): broken C1-C4, N2-P3; formed C1-P3; energy change -127 ± 2 kJ/mol, Ea = 261 ± 2 kJ/mol

CC1=[C:1]([NH:2]P)[CH2:3]1 → CC(=[C:1]=[N:2]P)[CH3:3] (rearrangement): broken C1-C3, N2-H4; formed C3-H4; energy change -100 ± 2 kJ/mol, Ea = 304 ± 2 kJ/mol

C[C@H](C[SiH3])[C@@H:1]([NH2:2])[N:3]=C=[O:4] → C(#[N:3])[OH:4].CC(C[SiH3])[CH:1]=[NH:2] (fragmentation): broken C1-N3, N2-H5; formed O4-H5; energy change 169 ± 3 kJ/mol, Ea = 125 ± 3 kJ/mol

C[C@H](C[SiH3:1])[C@@H](N)[N:2]=[C:3]=O → C[C@@H]1C[SiH2:1][N:2]([CH:3]=O)[C@@H]1N (rearrangement): broken Si1-H4; formed Si1-N2, C3-H4; energy change -118 ± 3 kJ/mol, Ea = 170 ± 3 kJ/mol

C[C@H:1](C[SiH3])[C@@H:2](N)[N:3]=C=[O:4] → C(#[N:3])[OH:4].C/[C:1](C[SiH3])=[CH:2]/N (fragmentation): broken C1-H5, C2-N3; formed O4-H5; energy change 164 ± 3 kJ/mol, Ea = 174 ± 3 kJ/mol

N[C@@H:3](N=[C:4]=O)[C@@H:2](C[SiH3])[CH3:1] → N/[CH:3]=N/[CH:4]=O.[SiH3]C[CH:2]=[CH2:1] (fragmentation): broken C1-H5, C2-C3; formed C4-H5; energy change 119 ± 3 kJ/mol, Ea = 289 ± 3 kJ/mol

CCC[C@H](N)[C@H:1]([OH:2])[O:3]C → CCCC(N)[CH:1]=[O:2].C[OH:3] (loss of methanol): broken C1-O3, O2-H4; formed O3-H4; energy change 75 ± 3 kJ/mol, Ea = 211 ± 3 kJ/mol

CCC[C@H:1](N)[C@@H:2](OC)[OH:3] → CCC[CH2:1]N.CO[CH:2]=[O:3] (fragmentation): broken C1-C2, O3-H4; formed C1-H4; energy change 28 ± 3 kJ/mol, Ea = 378 ± 3 kJ/mol

CSC[C@:1]1([NH2:2])[C@@H](N)[O:3]1 → CSC[C:1](C(N)[OH:3])=[NH:2] (rearrangement): broken C1-O3, N2-H4; formed O3-H4; energy change -59 ± 2 kJ/mol, Ea = 107 ± 2 kJ/mol

CS[CH2:1][C@@:2]1(N)[C@H](N)[O:3]1 → CS/[CH:1]=[C:2](\N)C(N)[OH:3] (rearrangement): broken C1-H4, C2-O3; formed O3-H4; energy change -50 ± 2 kJ/mol, Ea = 131 ± 2 kJ/mol

CSC[C@:1]1(N)[O:2][C@H:3]1N → CSC[CH:1](N)[C:3](N)=[O:2] (rearrangement): broken C1-O2, C3-H4; formed C1-H4; energy change -134 ± 2 kJ/mol, Ea = 134 ± 2 kJ/mol

CSC[C@]1(N)[O:1][C@H:2]1[NH2:3] → CSCC(N)([OH:1])[CH:2]=[NH:3] (rearrangement): broken O1-C2, N3-H4; formed O1-H4; energy change -44 ± 2 kJ/mol, Ea = 139 ± 2 kJ/mol